Computed reactions, easiest found (electronic energies, gas phase; products apart; from a machine-learned potential, ±0.02 eV)

reaction, reaction energy, barrier (eV)
CC1(C)C=NC1(C)Cl>>CC(C)=C/N=C(\C)Cl,-0.41,1.51
CC1(C)C=NC1(C)Cl>>C=C1N=CC1(C)C.Cl,0.93,2.38
C[C@@H]1C(F)=CO[C@H]2P[C@@H]12>>C[C@H]([C@H](F)C=O)[C@H]1C=P1,0.48,1.82